Calculated reaction energies (gas phase, electronic energies; products apart; closed-shell steps only; ±0.6 kcal/mol)

# O[C@]12CC=N[C@H](C1)C2
- C=C/N=C\CC(=C)O: energy change 15.5 kcal/mol
- CC1CC(=O)CC=N1: energy change -17.2 kcal/mol
- C/C=N\C1CC(=O)C1: energy change 7.2 kcal/mol
- CC1CC(O)=CC=N1: energy change -11.7 kcal/mol
# CO[C@@H](C)C[C@@H](C)Cl
- C=CCC(C)OC.Cl: energy change 21.8 kcal/mol  (loss of hydrogen chloride)
- C/C=C/C(C)OC.Cl: energy change 19.3 kcal/mol  (loss of hydrogen chloride)
- C/C=C/C(C)Cl.CO: energy change 17.7 kcal/mol  (loss of methanol)
- C=CCC(C)Cl.CO: energy change 19.4 kcal/mol  (loss of methanol)
- CCCC(C)OCCl: energy change -1.4 kcal/mol
- C.CO/C=C/C(C)Cl: energy change 19.1 kcal/mol  (loss of methane)
# OCCCc1cccc(C2CO2)c1
- O=CCc1cccc(CCCO)c1: energy change -20.6 kcal/mol
- CC(=O)c1cccc(CCCO)c1: energy change -30.4 kcal/mol
# CO[C@@H]1[C@H](C)CP1C
- C=C(C)C(OC)PC: energy change 6.6 kcal/mol
# [N-]=[N+]=Nc1cccc(C[N+](=O)[O-])c1
- C=C1C=C(N=[N+]=[N-])C=CC1ON=O: energy change 30.9 kcal/mol  ([2,3] sigmatropic shift)
- [N-]=[N+]=Nc1cccc(/C=[N+](/[O-])O)c1: energy change 10.8 kcal/mol  ([1,3] hydrogen shift)
- C=[N+]([O-])Oc1cccc(N=[N+]=[N-])c1: energy change 25.3 kcal/mol  ([1,3] shift of a group)
# C=C(C=O)[SiH2]CC
- CC[SiH2][C@@]12C[C@@H]1O2: energy change 53.1 kcal/mol
- O/C=C1\CCC[SiH2]1: energy change -6.0 kcal/mol
- C=C=[SiH]CC.C=O: energy change 62.3 kcal/mol  (loss of formaldehyde)
- O=CC1CCC[SiH2]1: energy change -13.6 kcal/mol